Computed reactant, transition state and product (gas phase, no zero-point energy; from a machine-learned potential, ±0.03 eV)

C=C(O)C#CC(CS)NC → C=C(O)C=C=CNC.C=S

21
reactant, positions in Å
C 1.58 -2.82 -1.61
C 1.77 -2.17 -0.46
O 2.60 -2.70 0.50
C 1.16 -0.92 -0.14
C 0.68 0.14 0.19
C 0.07 1.43 0.52
C -0.50 2.10 -0.75
S -1.63 1.13 -1.77
N -0.81 1.29 1.68
C -1.95 0.40 1.56
H 2.07 -3.76 -1.80
H 0.93 -2.40 -2.36
H 2.60 -2.11 1.26
H 0.88 2.09 0.85
H -1.07 2.98 -0.45
H 0.33 2.44 -1.37
H -0.75 0.17 -2.10
H -1.11 2.21 1.97
H -2.38 0.26 2.55
H -2.74 0.74 0.88
H -1.60 -0.57 1.21

21
transition state, 1.55 eV above the reactant
C 0.97 -2.73 -2.06
C 1.26 -2.09 -0.93
O 2.11 -2.64 -0.01
C 0.71 -0.79 -0.60
C 0.82 0.09 0.31
C 0.40 1.33 0.78
C -0.59 1.98 -0.80
S -1.12 0.93 -2.03
N -0.41 1.40 1.92
C -1.55 0.49 1.95
H 1.40 -3.69 -2.27
H 0.30 -2.27 -2.77
H 2.20 -2.04 0.73
H 1.15 2.12 0.76
H -1.38 2.37 -0.16
H 0.13 2.73 -1.10
H -0.09 -0.33 -1.41
H -0.67 2.35 2.13
H -2.13 0.69 2.84
H -2.19 0.58 1.07
H -1.18 -0.54 2.00

21
product, 0.60 eV relative to the reactant
C 1.22 -2.87 -1.79
C 1.26 -1.93 -0.83
O 1.98 -2.13 0.30
C 0.55 -0.66 -0.95
C 0.56 0.25 -0.00
C 0.68 1.07 1.03
C -1.26 2.36 -1.46
S -1.93 1.54 -2.68
N -0.13 1.07 2.15
C -1.34 0.28 2.11
H 1.75 -3.80 -1.68
H 0.64 -2.69 -2.68
H 1.90 -1.34 0.84
H 1.47 1.81 1.04
H -1.76 2.47 -0.51
H -0.29 2.83 -1.56
H -0.01 -0.49 -1.87
H -0.24 1.98 2.57
H -1.88 0.41 3.04
H -1.99 0.54 1.26
H -1.07 -0.77 2.01

Changing bonds at start, saddle and product (Å; atoms numbered as listed): C6–C7 1.54, 1.97, 3.41; S8–H17 1.34, 1.74, 2.91; C4–H17 2.94, 1.22, 1.09